Calculated reactions, lowest barriers found (gas phase, no zero-point energy; relative to separate molecules; products in contact; ±0.04 eV)

**CC#CC(=N)N.NNC(O)(Cl)Cl**
1. CC#CC(N)=[NH2+].NNC(=O)Cl.[Cl-]; ΔE = -0.72 eV, activation energy -0.06 eV